Isomers, calculated energies in kcal/mol (electronic energies, gas phase; best shapes found; machine-learned potential, ±0.6 kcal/mol)

COc1ccc(CC(=O)OC(=O)CBr)cc1 < COc1ccc(/C=C(/O)OC(=O)CBr)cc1 < COC1=CC/C(=C\C(=O)OC(=O)CBr)C=C1
0, 15, 24

---

C=C1SN[Si@H](C)C[C@H]1C < C[C@@H]1C[Si@@H](C)N2S[C@]12C < CC(=S)C(C)C[Si](C)=N < C=C(S/N=[SiH]/C)C(C)C
0, 5, 22, 40